[R]C(CCF)OC(C)=O (loss of acetic acid): calculated barriers for 6 substituents R (electronic energies, gas phase; lowest routes found; machine-learned potential, ±3 kJ/mol)

R = carboxy: CC(=O)OC(CCF)C(=O)O → CC(=O)O.O=C(O)/C=C/CF

barrier, kJ/mol
CC(=O)OC(CCF)P(C)C → CC(=O)O.CP(C)/C=C/CF: 217
CC(=O)OC(CCO)CCF → CC(=O)O.OCC/C=C/CF: 220
CC(=O)OCCCF → C=CCF.CC(=O)O: 219
CC(=O)OC(CF)CCF → CC(=O)O.FC/C=C/CF: 229
CC(=O)OC(C)CCF → C/C=C/CF.CC(=O)O: 209
CC(=O)OC(CCF)C(=O)O → CC(=O)O.O=C(O)/C=C/CF: 227